Calculated reaction energies (gas phase, electronic energies; reactants and products apart)

From CN(CCC#N)[N+](=O)[O-]

| product | reaction energy (kcal/mol) | kind |
|---|---|---|
| C=NCCC#N.O=NO | 4 ± 1 |  |
| C/N=C/CC#N.O=NO | 2 ± 1 |  |
| C/N=C\CC#N.O=NO | 6 ± 1 |  |
| C/N=[N+](\[O-])OCCC#N | 13 ± 1 | [1,3] shift of a group |


From CNC(C)PN.O=C1CNC1=S

| product | reaction energy (kcal/mol) | kind |
|---|---|---|
| CNC(C)PNC(=O)CNC=S | -42 ± 1 |  |


From C/C=C(\O)OC(=O)SN

| product | reaction energy (kcal/mol) | kind |
|---|---|---|
| CC=C=O.NSC(=O)O | 11 ± 1 |  |
| C=CC(=O)OC(=O)SN.[H][H] | 22 ± 1 | loss of hydrogen |


From CN(CCF)[N+](=O)[O-]

| product | reaction energy (kcal/mol) | kind |
|---|---|---|
| C/N=C/CF.O=NO | 4 ± 1 |  |
| C=NCCF.O=NO | 5 ± 1 |  |
| C/N=C\CF.O=NO | 7 ± 1 |  |
| C/N=[N+](\[O-])OCCF | 14 ± 1 | [1,3] shift of a group |
| CO/[N+]([O-])=N/CCF | 14 ± 1 | [1,3] shift of a group |


From C#CC(C)C(=S)C(=C)C

| product | reaction energy (kcal/mol) | kind |
|---|---|---|
| C=C(C)c1sccc1C | -52 ± 1 |  |
| C=C(C)C1SC=C=C1C | 22 ± 2 |  |
| C#CC1(C)SC1=C(C)C | 4 ± 1 |  |
| C=C1CC(=C)C(C)C1=S | -32 ± 1 |  |


From CN(CCN)[N+](=O)[O-]

| product | reaction energy (kcal/mol) | kind |
|---|---|---|
| C/N=C/CN.O=NO | 2 ± 1 |  |
| C=NCCN.O=NO | 5 ± 1 |  |
| C/N=C\CN.O=NO | 7 ± 1 |  |
| C/N=[N+](\[O-])OCCN | 12 ± 1 | [1,3] shift of a group |
| CO/[N+]([O-])=N/CCN | 13 ± 1 | [1,3] shift of a group |
| C=N.C=NC.O=NO | 28 ± 1 |  |